Calculated relative energies of isomers, kcal/mol (electronic energies, gas phase; best shapes found; ±0.7 kcal/mol)

isomer,energy
C[C@@H]1CC[C@H](C)[C@](O)(F)C1,0
CC(C)CCC(C)C(=O)F,4
CCCCC(C)CC(=O)F,5

isomer,energy
OC/C(=C/F)C(=S)CF,0
F/C=C1/COC1(S)CF,15
FCC1=C(C(F)S)CO1,17